Lowest calculated barriers found (gas phase, no zero-point energy; reactants and products apart; closed-shell steps only; from a machine-learned potential)

reaction, barrier, reaction energy (kJ/mol)
CC(C)=C(O)CC(=N)NN >> CC(C)=C(O)/C=C(/N)NN  266 ± 3  37 ± 3
CC(C)=C(O)CC(=N)NN >> CC(=N)NN.CC(C)=C=O  389 ± 3  83 ± 3
CC(C)=C(O)CC(=N)NN >> CC(C)=C(C)O.N=C=NN  404 ± 3  131 ± 3
C=NC(C)(O)NC >> C=NC(C)=O.CN  147 ± 2  36 ± 2
C=NC(C)(O)NC >> C/N=C(/C)O.C=N  170 ± 2  51 ± 2
C=NC(C)(O)NC >> C=N.CNC(C)=O  184 ± 2  -10 ± 2
C=NC(C)(O)NC >> C=N/C(C)=N\C.O  193 ± 2  48 ± 2
C=NC(C)(O)NC >> C=N/C(C)=N/C.O  194 ± 2  57 ± 2
C=NC(C)(O)NC >> CN/C(C)=N/CO  213 ± 2  -29 ± 2
C=NC(C)(O)NC >> C/N=C(\C)O.C=N  267 ± 2  45 ± 2
CN1CN(P)C(Cl)O1 >> CN1CN=CO1.PCl  152 ± 3  4 ± 2
CN1CN(P)C(Cl)O1 >> C[N+]([O-])(P)C/N=C/Cl  220 ± 2  123 ± 2
CN1CN(P)C(Cl)O1 >> C=NCN(P)C(O)Cl  220 ± 2  -113 ± 2
CN1CN(P)C(Cl)O1 >> CNCN(C=O)PCl  252 ± 9  -278 ± 3
C=C1[SiH2]CC(=O)CC1=O >> C=C1C[SiH2]C(=C=O)CO1  219 ± 3  83 ± 3
C=C1[SiH2]CC(=O)CC1=O >> C=C1[SiH2]CC(=O)C=C1O  250 ± 3  9 ± 3
C=C1[SiH2]CC(=O)CC1=O >> CC1=[SiH]CC(=O)CC1=O  284 ± 3  48 ± 3
C=C1[SiH2]CC(=O)CC1=O >> C=C([SiH2]C=C=O)C(C)=O  363 ± 3  42 ± 3
C=C1[SiH2]CC(=O)CC1=O >> O=C1CC2=C[SiH2]C1CO2  587 ± 3  165 ± 3
C/C=C(\O)C(C)=C=O >> CC=C=C(C)C(=O)O  199 ± 1  -38 ± 1
C/C=C(\O)C(C)=C=O >> CCC(=O)C(C)=C=O  234 ± 1  -64 ± 1
C/C=C(\O)C(C)=C=O >> CC=C=O.CC=C=O  237 ± 1  91 ± 1
C/C=C(\O)C(C)=C=O >> C=CC1(O)C(C)=C1O  297 ± 2  167 ± 1
C/C=C(\O)C(C)=C=O >> C/C=C1\OC(O)=C1C  314 ± 2  81 ± 1
CCC1=CCNC(Cl)=C1F >> CCC1=C(F)C(Cl)=NCC1  186 ± 3  -31 ± 3
CCC1=CCNC(Cl)=C1F >> C=C/C(CC)=C(/F)C(=N)Cl  188 ± 3  30 ± 3
CCC1=CCNC(Cl)=C1F >> CCC1=C[CH-][NH+]=C(Cl)C1F  196 ± 3  24 ± 3
CCC1=CCNC(Cl)=C1F >> CCC1=C(F)C(Cl)NC=C1  219 ± 3  -55 ± 3
CCC1=CCNC(Cl)=C1F >> CCC1=CCN=C=C1F.Cl  269 ± 3  248 ± 3
CCC1=CCNC(Cl)=C1F >> CCC1=C(F)[C@H](Cl)N2C[C@@H]12  294 ± 3  61 ± 3
CCC1=CCNC(Cl)=C1F >> CCC1=C(F)[C-](Cl)[NH+]=CC1  317 ± 9  95 ± 3
Cc1nsc(C(=O)Cl)n1.NOC/C=N\O >> CC1=NSC(Cl)(C(=O)O/N=C\CON)N1  115 ± 4  -9 ± 4
Cc1nsc(C(=O)Cl)n1.NOC/C=N\O >> Cc1nsc(C(=O)O/N=C\CON)n1.Cl  136 ± 4  -30 ± 4
CCN(C)/N=C(\C=O)C(C)=O >> C=[N+](CC)N/C(C=O)=C(\C)[O-]  286 ± 3  100 ± 3
CCN(C)/N=C(\C=O)C(C)=O >> C=C1OC(O)/C1=N\N(C)CC  296 ± 3  104 ± 3
CCN(C)/N=C(\C=O)C(C)=O >> C/N=N/C(=C=O)C(C)=O.CC  321 ± 3  74 ± 3
CCN(C)/N=C(\C=O)C(C)=O >> C.CC/N=N/C(=C=O)C(C)=O  329 ± 3  58 ± 3
CCN(C)/N=C(\C=O)C(C)=O >> C=C(O)/C(C=O)=N/N(C)CC  330 ± 3  49 ± 3